Computed barriers for different R in [R]C(C=C)OC=C ([3,3] sigmatropic shift) (gas phase, no zero-point energy; lowest routes found)

R = isopropyl: C=COC(C=C)C(C)C → CC(C)/C=C/CCC=O

| R | barrier (kcal/mol) | reaction energy (kcal/mol) |
|---|---|---|
| methyl | 29.6 ± 0.3 | -17.0 ± 0.3 |
| 2-oxopropyl | 30.1 ± 0.4 | -17.0 ± 0.4 |
| acetamido | 28.2 ± 0.7 | -16.6 ± 0.7 |
| chloromethyl | 28.6 ± 0.6 | -19.2 ± 0.6 |
| vinyl | 30.4 ± 0.3 | -22.8 ± 0.3 |
| hydroxy | 29.4 ± 0.3 | -15.4 ± 0.3 |
| tert-butyl | 29.8 ± 0.4 | -16.6 ± 0.4 |
| 4-fluorophenyl | 32.2 ± 0.9 | -20.1 ± 0.9 |
| dihydroxyboryl | 28.1 ± 0.6 | -18.6 ± 0.6 |
| ethyl | 30.0 ± 0.3 | -16.7 ± 0.3 |
| carboxy | 28.5 ± 0.4 | -22.3 ± 0.4 |
| methoxymethyl | 30.0 ± 0.4 | -17.4 ± 0.4 |
| dimethylamino | 21.4 ± 0.6 | -18.2 ± 0.6 |
| cyclopropyl | 27.9 ± 0.4 | -18.4 ± 0.4 |
| aminomethyl | 33.5 ± 0.6 | -15.1 ± 0.6 |
| acetoxy | 31.4 ± 0.4 | -13.6 ± 0.4 |
| 4-pyridyl | 27.5 ± 0.8 | -21.0 ± 0.8 |
| propynyl | 26.4 ± 0.4 | -24.0 ± 0.4 |
| H | 31.6 ± 0.3 | -17.5 ± 0.2 |
| carbamoyl | 29.3 ± 0.6 | -18.4 ± 0.6 |
| methylthio | 28.7 ± 0.6 | -17.1 ± 0.6 |
| trifluoromethoxy | 32.1 ± 0.8 | -15.3 ± 0.8 |
| 4-cyanophenyl | 28.6 ± 1.0 | -20.4 ± 1.0 |
| amino | 24.3 ± 0.5 | -16.9 ± 0.5 |
| propargyl | 30.4 ± 0.4 | -16.7 ± 0.4 |
| 4-chlorophenyl | 32.3 ± 0.9 | -20.0 ± 0.9 |
| methylsulfonyl | 32.2 ± 0.7 | -20.4 ± 0.7 |
| dimethylphosphino | 27.3 ± 0.6 | -19.6 ± 0.6 |
| oxiranyl | 28.3 ± 0.4 | -19.5 ± 0.4 |
| 2-hydroxyethyl | 30.7 ± 0.4 | -14.8 ± 0.4 |
| ethynyl | 26.7 ± 0.3 | -24.4 ± 0.3 |
| isopropenyl | 27.4 ± 0.4 | -21.8 ± 0.4 |
| formyl | 29.9 ± 0.3 | -22.1 ± 0.3 |
| isopropyl | 29.6 ± 0.4 | -17.0 ± 0.4 |
| mercapto | 29.1 ± 0.5 | -18.9 ± 0.5 |
| phenoxy | 32.4 ± 0.5 | -14.6 ± 0.5 |
| acetyl | 30.7 ± 0.4 | -18.7 ± 0.4 |
| cyano | 27.3 ± 0.6 | -25.4 ± 0.6 |
| 2-thienyl | 26.1 ± 0.8 | -22.4 ± 0.8 |
| silyl | 27.4 ± 0.5 | -22.3 ± 0.5 |
| chloro | 33.1 ± 0.5 | -16.8 ± 0.5 |
| methylsulfinyl | 33.6 ± 0.7 | -19.6 ± 0.6 |
| carboxymethyl | 30.0 ± 0.4 | -16.8 ± 0.4 |
| fluoromethyl | 28.9 ± 0.6 | -19.3 ± 0.6 |
| cyanomethyl | 29.8 ± 0.6 | -17.1 ± 0.6 |
| methoxy | 27.1 ± 0.3 | -16.9 ± 0.3 |
| trifluoromethyl | 31.3 ± 0.7 | -19.9 ± 0.7 |